Calculated reaction energies (electronic energies, gas phase; products apart; closed-shell steps only; from a machine-learned potential, ±0.9 kcal/mol)

# C[Si](C)(C)/C(COC(F)(F)F)=N\O

| product | reaction energy (kcal/mol) |
|---|---|
| C[Si](C)(C)O.N#CCOC(F)(F)F | -47 |
| C[Si](C)(C)/C(=C\OC(F)(F)F)NO | 13 |
| C=C=NO.C[Si](C)(C)OC(F)(F)F | 3 |
| C[Si](C)(C)C(COC(F)(F)F)N=O | 15 |
| C[Si](C)(C)/C(CF)=N\O.O=C(F)F | 12 |
| C[SiH](C)C.ON=C=COC(F)(F)F | 56 |


# COCC/C(=N\O)c1ccccc1

| product | reaction energy (kcal/mol) |
|---|---|
| C=C(N=O)c1ccccc1.COC | 43 |


# CC/C=N/O

| product | reaction energy (kcal/mol) |
|---|---|
| CC/C=[NH+]/[O-] | 12 |
| CCC#N.O | -33 |
| C/C=C/NO | 13 |
| CCCN=O | 16 |
| [CH]N(O)CC | 44 |